Calculated reactions, lowest barriers found (electronic energies, gas phase; products apart, ions in contact; machine-learned potential)

**COC[C@H]1N[C@H]2C[C@@H]1C2=S**

| product | barrier (kcal/mol) | reaction energy (kcal/mol) | kind |
|---|---|---|---|
| COC[C@H]1N[C@H]2C[C@@H]1[C]S2 | 41 ± 2 | 16 ± 1 | [1,2] shift of a group |

* * *

**C=N/C=C/ONC=S**

| product | barrier (kcal/mol) | reaction energy (kcal/mol) | kind |
|---|---|---|---|
| C=NC(C=O)SC=N | 24 ± 1 | -39 ± 1 | [3,3] sigmatropic shift |
| C=N/C=C/OSC=N | 27 ± 2 | -19 ± 1 | [1,3] shift of a group |
| C=N/C=C/O/N=C/S | 34 ± 1 | -1 ± 1 | [1,3] hydrogen shift |
| C=N[C@H](C=O)[C@H]1NS1 | 38 ± 1 | -24 ± 1 |  |

* * *

**C[C@H]1C[C@H]1[C@H](O)Br**

| product | barrier (kcal/mol) | reaction energy (kcal/mol) | kind |
|---|---|---|---|
| Br.C[C@H]1C[C@H]1C=O | 23 ± 1 | 10 ± 1 | loss of hydrogen bromide |
| Br.CC1C/C1=C\O | 45 ± 1 | 30 ± 1 | loss of hydrogen bromide |
| CC1CC=C[OH+]1.[Br-] | 73 ± 2 | 46 ± 1 | loss of bromide |

* * *

**O=C1CCC(=O)N1**

| product | barrier (kcal/mol) | reaction energy (kcal/mol) | kind |
|---|---|---|---|
| O=C1CCC(O)=N1 | 54 ± 1 | 16 ± 1 | [1,3] hydrogen shift |
| O=C1CC=C(O)N1 | 79 ± 1 | 25 ± 1 | [1,3] hydrogen shift |
| N=C1CCC(=O)O1 | 86 ± 1 | 18 ± 1 | [1,3] shift of a group |
| NC(=O)CC=C=O | 86 ± 1 | 33 ± 1 |  |
| CCC(=O)N=C=O | 110 ± 1 | 18 ± 1 |  |